Isomers, calculated energies in kcal/mol (gas phase, no zero-point energy; best shapes found; machine-learned potential, ±0.6 kcal/mol)

isomer,energy
N=CCOC(=O)O,0.0
OC1(O)N=CCO1,7.9
O=C1OCCN1O,30.5
O=C1OCCNO1,37.6
OC12OCCN1O2,52.9
[O-][N+]1=C(O)OCC1,54.5
O=C1ON1CCO,59.0

isomer,energy
C=C(F)CC/N=C/C=C/O,0.0
C=NC(/C=C/O)CC(=C)F,8.8
C=C(F)C[C@@H]1[C@@H](C=O)N1C,14.0

isomer,energy
CN(C)C(=O)C1CC1,0.0
C=C/C=C(\O)N(C)C,14.3
C/N=C(/OC)C1CC1,17.8
CN(C)C(O)=C1CC1,35.6
CN(C)[C@@]1(O)[C@@H]2C[C@@H]21,50.1
C[NH+](C)C([O-])=C1CC1,51.0

isomer,energy
B/C(CO)=C(/C)O,0.0
BC(CO)C(C)=O,1.0
[BH2-]=C(CO)C(=C)[OH2+],55.9

isomer,energy
[CH2-][S+](O)C1(C)COBO1,0.0
CSC1(C)COBOO1,14.9
CC1(OO)COBCS1,42.2
CSC1(C)COB[O+]1[O-],66.3

isomer,energy
C=CC(CN)C(C)C,0.0
CNC(C)C=C(C)C,1.2
CC(C)[C@@H]1CN[C@H]1C,3.0

isomer,energy
CNC1=NCCC1,0.0
C=C/C(=N\C)NC,22.1
CNC1=NCC1C,22.6
C=N/C(CC)=N\C,23.6
C=N/C(=C\C)NC,28.6
C=N[C-](CC)[NH+]=C,47.8
[CH]/N=C(/CC)NC,57.8

isomer,energy
CC1(C)CCNC1Cl,0.0
C[C@@H]1NCC[C@@]1(C)Cl,3.0
CC1(C)[CH-]C[NH2+]C1Cl,77.9

isomer,energy
C=C(C)/C(=C/N)N(C)CC,0.0
CCN(C)C(C=N)=C(C)C,0.7
C=C(C)/C(=C\N)N(C)CC,3.9
CCN(C)C1=C(C)CC1N,7.0
CCN(C)[C@@]12N[C@@H]1C[C@H]2C,20.7

isomer,energy
CCC[C@@H](Cl)[C@@H](C)[C@@H]1CS1,0.0
CCC[C@@H](Cl)[C@@H](C)CC=S,3.1
C=C(S)[C@H](C)[C@H](Cl)CCC,3.8
CCCC(Cl)/C(C)=C/CS,3.9